Isomers by computed energy, kcal/mol (electronic energies, gas phase; best shapes found; machine-learned potential, ±0.6 kcal/mol)

| isomer | energy |
|---|---|
| C[C@@H]1NC(=O)O[C@@]1(C)N | 0.0 |
| C=CC(C)(N)OC(N)=O | 15.4 |
| C[C@@H]1OC(=N)O[C@@]1(C)N | 19.6 |
| C=C[C@@]1(C)N[C@](N)(O)O1 | 43.9 |